Computed reactions, easiest found (gas phase, no zero-point energy; products in contact; ±0.6 kcal/mol)

FC(F)(F)C(Cl)C[S-]

| product | barrier (kcal/mol) | reaction energy (kcal/mol) | kind |
|---|---|---|---|
| FC(F)(F)C1CS1.[Cl-] | 8.8 | -13.2 | loss of chloride |
| FC(F)(F)[C-](Cl)CS | 37.0 | 26.2 | [1,3] hydrogen shift |
| FC(F)(F)/C=C/S.[Cl-] | 40.6 | -8.2 | loss of chloride |